[1,3] shift of a group, calculated reaction energy and barrier (gas phase, electronic energies; closed-shell steps only; machine-learned potential)

reaction energy, barrier in kcal/mol
CC#CC(F)(C(C)C)C(C)C>>CC(F)=C=C(C(C)C)C(C)C  2.4 ± 0.8  63.2 ± 0.8
CC1CC=C1OC=O>>C[C@H]1C[C@@H](C=O)C1=O  -7.8 ± 0.3  49.6 ± 0.3
CC1=COC(C)(O)O1>>C[C@]1(O)O[C@]1(C)C=O  14.7 ± 0.3  56.4 ± 0.4
CCN(OC)C(N)=C=O>>CC/N=C(\N)C(=O)OC  -74.9 ± 0.6  28.2 ± 0.6
CC#CC(F)(F)Cl>>CC(Cl)=C=C(F)F  5.8 ± 0.5  53.9 ± 0.5
CC/C(F)=C(/Cl)OC#N>>CCC(F)(C#N)C(=O)Cl  -35.2 ± 0.6  59.0 ± 0.6
CSC(C)(N)N(C=O)CN>>CSC(C)(/N=C\[O-])[NH2+]CN  29.4 ± 0.7  62.5 ± 0.7
CCN(OC)C(N)=C=O>>CC/N=C(/N)C(=O)OC  -71.8 ± 0.6  34.4 ± 0.7
C=C(Br)SC(C)CC>>CCC(C)CC(=S)Br  -5.8 ± 0.6  69.9 ± 2.1
NSC(N)=C=O>>NC(=O)C(N)=S  -52.1 ± 0.4  36.1 ± 2.0